Loss of propene, calculated (gas phase, electronic energies; products apart; closed-shell steps only; machine-learned potential, ±0.6 kcal/mol)

(reaction energy; kcal/mol)
- C=CC/N=C/C(C)=C/Cl → C/C(C#N)=C\Cl.C=CC: 2.6
- C=C=C(/C=N/C)N(C)C(C)C → C=CC.C=CC(/C=N/C)=N\C: 3.9
- C=CCC(C)(OC)C(=C)O → C=C(O)C(=C)OC.C=CC: 20.0
- CC#CC(CCC)CCC → C=CC.CC=C=CCCC: 26.5
- C=CCC(C)OC(=N)CF → C=CC.C=COC(=N)CF: 30.1
- C=NC(OC(C)C)SC → C=CC.C=NC(O)SC: 19.7
- CCCC(C)(C#N)CC → C=CC.CCC(C)=C=N: 51.1
- CC(=N)CNC(C)C → C=CC.CC(=N)CN: 19.7